Isomers, calculated energies in kJ/mol (gas phase, electronic energies; best shapes found; machine-learned potential, ±2 kJ/mol)

N#CN(C=S)COCOC=O  0
N#CN(C=S)[C@@H]1OCO[C@H]1O  7
N#C/N=C/S[C@@H]1OCO[C@H]1O  29
N#CN(C=S)C(C=O)OCO  46
N#C/N=C/SCOC(O)C=O  56
N=C1O[C@@H]2OCO[C@H]2N1C=S  86

C=CCNC(=O)C=O  0
CC1COC(C=O)=N1  8
CC/C=N/C(=O)C=O  27
C=CC/N=C(\O)C=O  68
CC1CN1C(=O)C=O  73

C[C@@]1(O)C[Si@@](N)(Cl)CO1  0
CC(=O)C[Si](N)(Cl)CO  0
C=C(O)C[Si](N)(Cl)CO  63

CC(=O)SCCl  0
CC(=S)OCCl  49
C=C(S)OCCl  124

CSC(=O)CC(C)(C)C  0
COC(=S)CC(C)(C)C  59
CO/C(S)=C/C(C)(C)C  139

COc1cccs1  0
C#CCC(=O)SC  88
C=C=CC(=S)OC  127
C#CCC(=S)OC  144
COC1C=C=CS1  313